[1,3] hydrogen shift, calculated (gas phase, electronic energies; closed-shell steps only; machine-learned potential)

(barrier; kcal/mol)
C[C@@H](O)C(O)(O)[C@H](Cl)N=O>>CC(O)C(O)(O)/C(Cl)=N\O  66.2 ± 0.7
CCC1=CN(C)C(S)C=C1Br>>CCC1=C(Br)CC([S-])[N+](C)=C1  37.7 ± 0.8
COCC(=O)O>>COC=C(O)O  75.2 ± 0.2
CCC1(C)[C@@H]2C(=O)[C@H]21>>CC[C@@]1(C)C2=C(O)[C@H]21  86.7 ± 0.3
CSCC(=O)O>>CSC=C(O)O  71.2 ± 0.4
C=NC(OC)C(=O)CC>>C=NC(OC)/C(O)=C/C  75.7 ± 0.6
Cc1[nH]c(=O)[nH]c1C>>C=C1NC(=O)NC1C  92.0 ± 0.6
O=NC(O)C(=O)Cl>>O=C(Cl)/C(O)=N\O  55.5 ± 0.5
CC(=O)NOC(F)C=S>>C/C(O)=N\OC(F)C=S  42.0 ± 0.6